Loss of acetaldehyde, calculated (electronic energies, gas phase; products apart; closed-shell steps only; ±0.6 kcal/mol)

(reaction energy, barrier; kcal/mol)
CCON(C)C#CSC>>CC=O.CN=C=CSC  -39.3  21.9
C=C(C#CF)OCC>>C=C=C=CF.CC=O  2.4  44.5
CCOCC(O)=C(O)O>>C=C(O)C(O)O.CC=O  4.6  50.2
C=C(OC(C)O)C(F)=S>>CC(=O)C(F)=S.CC=O  5.5  34.6
CC(=N)[C@@](C)(F)[C@H](C)O>>C/C(N)=C(/C)F.CC=O  24.2  37.2
CC(=O)C(P)NCN>>CC=O.NCNC=P  20.1  66.5
C=COC(C)(N)COCC>>CC=O.CCOCC(C)=N  4.1  35.4
CC(=O)C(=O)C(C)(C)NN>>CC1(C)NNC1=O.CC=O  14.6  88.1
CCOC1C(=O)OC1=S>>CC=O.O=C1C=C(S)O1  19.2  60.4
C=C(OC(C)O)C(F)=S>>C=C(O)C(F)=S.CC=O  6.8  44.3